Computed reactions and their energies (electronic energies, gas phase; products apart; closed-shell steps only; machine-learned potential, ±0.5 kcal/mol)

From CC(C)OB(N)N
  CC(C)O[B-](=N)[NH3+]   ΔE 44.6 kcal/mol  ([1,3] hydrogen shift)
  C=CC.NB(N)O   ΔE 16.3 kcal/mol  (loss of propene)
  CC1C[B-](N)([NH3+])O1   ΔE 43.7 kcal/mol